Addition, calculated (gas phase, electronic energies; relative to separate molecules; closed-shell steps only; from a machine-learned potential)

barrier, reaction energy in kJ/mol
- C/N=C/CC#N.C=CN(C)C → C/N=C/C=C=NC(C)N(C)C: 103 ± 3, 10 ± 3
- C=NCSC.C=[N+](C)[O-] → CS/C=N\C[N+](C)(C)[O-]: 147 ± 9, -52 ± 3
- C=CC=C.C=NC → C=C=CCCNC: 175 ± 2, -22 ± 2
- CC(=O)CF.Cc1[pH]ncc1Cl → C/C(=C\F)O[C@]1(C)PN=C[C@H]1Cl: 205 ± 4, 55 ± 4
- C=NCCCO.c1ccoc1 → C=NCCCOC1C=COC1: 258 ± 3, 15 ± 3
- C=NCc1ccccc1.NO → C=NCC1=CC(NO)CC=C1: 277 ± 3, 54 ± 3